Loss of hydrogen cyanide: 5 computed examples (gas phase, no zero-point energy; products apart; closed-shell steps only; from a machine-learned potential, ±0.6 kcal/mol)

reaction energy, barrier in kcal/mol
CC(Cl)C(=N)OC=N → C#N.CC(Cl)C(N)=O: -8.9, 23.5
C=NNC(=C=O)OC → C#N.COC(=N)C=O: -40.7, 27.9
C#CC(C)(C=N)[SiH2]C → C#N.C=C=C(C)[SiH2]C: 5.3, 41.1
C[C@H](C=N)[C@H](Cl)CCO → C#N.CCC(Cl)CCO: 7.3, 102.4
N=CCCCSN → C#N.CCCSN: 7.7, 103.0